Isomers by computed energy, kcal/mol (gas phase, electronic energies; best shapes found; ±0.6 kcal/mol)

CN/C(=C/Cl)N=C=O  0
OC1=N/C(=C\Cl)NC1  0
CNC1=NC(=O)C1Cl  4

CCN(C)B(C)C=C=S  0
CCN(C)B(C)C#CS  11
C/C=[N+](/C)[B-](C)=C=CS  45

OCCC1=NCC(O)O1  0
O=C(CCO)N/C=C\O  2
O=CC/N=C(\O)CCO  10
O/C=C/N=C(\O)CCO  20
O=CCN/C(O)=C\CO  22
O=C(CCO)N1CC1O  23
OC/C=C(\O)N1CC1O  42

CC1(CN)C=CC=NO1  0
CN1C=CC=C(CN)O1  15
C[C@]12ONC=C[C@H]1[C@H]2N  21
NC[C@]12C[C@H]1C=CNO2  22
C/C(=C/C=C\N=O)CN  23
C=C(/C=C\CN=O)CN  31
CC1(CN)C=C[C]NO1  35